Computed barriers and reaction energies (gas phase, no zero-point energy; reactants and products apart)

CC/C(=C/N=[CH2:1])[NH2:2] → CCC(/C=N\[CH3:1])=[NH:2] ([1,5] hydrogen shift): broken N2–H3; formed C1–H3; ΔE = +7 ± 1 kcal/mol   Ea = 38 ± 1 kcal/mol

* * *

C=C(C(C)S)/[C:1](=N/[OH:3])[Br:2] → C=C(C(C)S)[C:1]#[N+][O-:3].[BrH:2] (loss of hydrogen bromide): broken C1–Br2, O3–H4; formed Br2–H4; ΔE = +27 ± 1 kcal/mol   Ea = 34 ± 1 kcal/mol

C=C(C(C)[SH:3])/[C:1](Br)=[N:2]/O → C=C1[C@@H](C)[S:3][C@@:1]1(Br)[NH:2]O (rearrangement): broken S3–H4; formed C1–S3, N2–H4; ΔE = +10 ± 1 kcal/mol   Ea = 50 ± 1 kcal/mol

CC([C:2](/C(Br)=N/O)=[CH2:1])[SH:3] → C[C@@H]1[C@@:2](/C(Br)=N/O)([CH3:1])[S:3]1 (rearrangement): broken S3–H4; formed C1–H4, C2–S3; ΔE = -4 ± 1 kcal/mol   Ea = 55 ± 2 kcal/mol

C=C(/C(Br)=[N:1]/[OH:2])C(C)S → C=C(/C(Br)=[NH+:1]/[O-:2])C(C)S ([1,2] hydrogen shift): broken O2–H3; formed N1–H3; ΔE = +13 ± 1 kcal/mol   Ea = 59 ± 1 kcal/mol

* * *

CC(=C1CC1)[C:1](N)([SH:2])[Cl:3] → CC(=C1CC1)[C:1](N)=[S:2].[ClH:3] (loss of hydrogen chloride): broken C1–Cl3, S2–H4; formed Cl3–H4; ΔE = -4 ± 1 kcal/mol   Ea = 13 ± 1 kcal/mol

CC(=C1CC1)C(Cl)([NH2:1])[SH:2] → CC(=C1CC1)C(Cl)([NH3+:1])[S-:2] ([1,3] hydrogen shift): broken S2–H3; formed N1–H3; ΔE = +18 ± 1 kcal/mol   Ea = 32 ± 1 kcal/mol

CC(=C1[CH2:1][CH2:2]1)[C:3](N)([SH:4])[Cl:5] → CC1=[C:3](N)[S:4][CH2:1]C1=[CH2:2].[ClH:5] (loss of hydrogen chloride): broken C1–C2, C3–Cl5, S4–H6; formed C1–S4, Cl5–H6; ΔE = -26 ± 1 kcal/mol   Ea = 48 ± 1 kcal/mol

* * *

NC(F)[CH:1]=[C:2]=O.NC/[C:3](F)=[CH:4]\Cl → NC[C@@:3]1(F)[C:2](=O)[C@@H:1]([C@@H](N)F)[C@H:4]1Cl ([2+2] cycloaddition): formed C1–C4, C2–C3; ΔE = -25 ± 1 kcal/mol   Ea = 26 ± 1 kcal/mol

NC(F)[CH:1]=C=[O:2].NC/[C:3](F)=[CH:4]\Cl → NC[C@@:3](F)([O:2]C#[C:1][C@@H](N)F)[CH2:4]Cl (addition): broken C1–H5; formed O2–C3, H5–C4; ΔE = +8 ± 1 kcal/mol   Ea = 48 ± 1 kcal/mol